Easiest reactions found, calculated (gas phase, no zero-point energy; reactants and products apart; closed-shell steps only)

Reactant: CSCOC(=O)O
Product: C=O.CSC(=O)O
Barrier: 57.5 ± 0.6 kcal/mol
Reaction energy: 20.8 ± 0.5 kcal/mol

Reactant: CSCOC(=O)O
Product: OC1(O)CSCO1
Barrier: 79.7 ± 0.5 kcal/mol
Reaction energy: 10.8 ± 0.5 kcal/mol

Reactant: CSCOC(=O)O
Product: C=S.COC(=O)O
Barrier: 86.9 ± 0.5 kcal/mol
Reaction energy: 26.5 ± 0.5 kcal/mol

Reactant: CSCOC(=O)O
Product: O.O=C1CSCO1
Barrier: 89.5 ± 0.5 kcal/mol
Reaction energy: 13.3 ± 0.5 kcal/mol

Reactant: CSCOC(=O)O
Product: O=C(O)CSCO
Barrier: 93.0 ± 0.5 kcal/mol
Reaction energy: 4.8 ± 0.5 kcal/mol

Reactant: BO.O=Cc1ccco1
Product: OBOCc1ccco1
Barrier: 12.1 ± 0.6 kcal/mol
Reaction energy: -50.7 ± 0.6 kcal/mol

Reactant: BO.O=Cc1ccco1
Product: O=CC1(BO)CC=CO1
Barrier: 27.2 ± 0.6 kcal/mol
Reaction energy: -13.7 ± 0.6 kcal/mol

Reactant: BO.O=Cc1ccco1
Product: O=CC1(BO)C=CCO1
Barrier: 37.3 ± 0.6 kcal/mol
Reaction energy: -10.7 ± 0.6 kcal/mol

Reactant: BO.O=Cc1ccco1
Product: BOC(O)c1ccco1
Barrier: 38.4 ± 0.6 kcal/mol
Reaction energy: -5.9 ± 0.6 kcal/mol

Reactant: BO.O=Cc1ccco1
Product: OBC1C=CO/C1=C/O
Barrier: 44.3 ± 0.7 kcal/mol
Reaction energy: -5.4 ± 0.6 kcal/mol

Reactant: BO.O=Cc1ccco1
Product: BOC1CC=C(C=O)O1
Barrier: 56.8 ± 0.6 kcal/mol
Reaction energy: 0.3 ± 0.7 kcal/mol

Reactant: C#Cc1ccco1.C=P
Product: C1=CPCC2C=COC=12
Barrier: 12.8 ± 0.6 kcal/mol
Reaction energy: -13.0 ± 0.6 kcal/mol

Reactant: C#Cc1ccco1.C=P
Product: C1=CCPC2C=COC=12
Barrier: 17.8 ± 0.6 kcal/mol
Reaction energy: -14.8 ± 0.6 kcal/mol

Reactant: C#Cc1ccco1.C=P
Product: C#CC1(P=C)C=CCO1
Barrier: 37.5 ± 0.6 kcal/mol
Reaction energy: -1.1 ± 0.6 kcal/mol

Reactant: C=N/C(=C\CCO)NC
Product: C/N=C(\C=C/CO)NC
Barrier: 33.6 ± 0.6 kcal/mol
Reaction energy: -4.6 ± 0.6 kcal/mol

Reactant: C=N/C(=C\CCO)NC
Product: C/N=C(\C=C\CO)NC
Barrier: 34.7 ± 0.6 kcal/mol
Reaction energy: -5.5 ± 0.6 kcal/mol

Reactant: C=N/C(=C\CCO)NC
Product: CNC1=NCOCCC1
Barrier: 43.8 ± 0.7 kcal/mol
Reaction energy: -19.6 ± 0.6 kcal/mol

Reactant: C=N/C(=C\CCO)NC
Product: C=CC(N=C)NC.C=O
Barrier: 57.9 ± 0.6 kcal/mol
Reaction energy: 28.5 ± 0.6 kcal/mol

Reactant: C=N/C(=C\CCO)NC
Product: C=C/C=C(\N=C)NC.O
Barrier: 71.3 ± 0.6 kcal/mol
Reaction energy: 8.6 ± 0.6 kcal/mol

Reactant: C[C@@H](N)CC1=NO[C@@H]1C
Product: C/C=C(\CC(C)N)N=O
Barrier: 37.0 ± 0.6 kcal/mol
Reaction energy: 2.9 ± 0.6 kcal/mol

Reactant: C[C@@H](N)CC1=NO[C@@H]1C
Product: CC(N)CC#N.CC=O
Barrier: 39.2 ± 2.1 kcal/mol
Reaction energy: -38.5 ± 0.6 kcal/mol

Reactant: C[C@@H](N)CC1=NO[C@@H]1C
Product: C=C/C(CC(C)N)=N\O
Barrier: 63.4 ± 0.7 kcal/mol
Reaction energy: -9.3 ± 0.6 kcal/mol

Reactant: CS(=O)c1ccco1.O=[O+][O-]
Product: CS(=O)C12OC=CC1OOO2
Barrier: 6.0 ± 0.8 kcal/mol
Reaction energy: -47.0 ± 0.8 kcal/mol

Reactant: CS(=O)c1ccco1.O=[O+][O-]
Product: CS1(=O)(c2ccco2)OOO1
Barrier: 10.3 ± 0.8 kcal/mol
Reaction energy: -6.2 ± 0.8 kcal/mol

Reactant: CS(=O)c1ccco1.O=[O+][O-]
Product: O=S(COOO)c1ccco1
Barrier: 32.1 ± 2.2 kcal/mol
Reaction energy: -44.1 ± 1.0 kcal/mol

Reactant: C#CC(C=C)(C(=C)N)C(C)=O
Product: C=C=C(C=C)C(C)=O.C=C=N
Barrier: 54.8 ± 0.8 kcal/mol
Reaction energy: 19.9 ± 0.8 kcal/mol

Reactant: C#CC(C=C)(C(=C)N)C(C)=O
Product: C#C/C(C=C)=C(/C)O.C=C=N
Barrier: 55.4 ± 0.8 kcal/mol
Reaction energy: 25.8 ± 0.8 kcal/mol

Reactant: C#CC(C=C)(C(=C)N)C(C)=O
Product: C=C=C(C=C)C(=C)N.C=C=O
Barrier: 62.3 ± 0.8 kcal/mol
Reaction energy: 20.4 ± 0.8 kcal/mol

Reactant: C#CC(C=C)(C(=C)N)C(C)=O
Product: C#CC1(C(C)=O)CCCC1=N
Barrier: 70.5 ± 2.1 kcal/mol
Reaction energy: -23.6 ± 0.8 kcal/mol

Reactant: CC(=O)O.O=Cc1ccco1
Product: CC(=O)OC(O)c1ccco1
Barrier: 10.4 ± 0.4 kcal/mol
Reaction energy: -8.3 ± 0.4 kcal/mol

Reactant: CC(=O)O.O=Cc1ccco1
Product: CC(=O)OC1(C=O)CC=CO1
Barrier: 41.3 ± 0.5 kcal/mol
Reaction energy: 4.1 ± 0.4 kcal/mol

Reactant: CC(=O)O.O=Cc1ccco1
Product: CC(=O)O[C@@H]1C=CO[C@H]1C=O
Barrier: 42.1 ± 0.5 kcal/mol
Reaction energy: 6.7 ± 0.4 kcal/mol

Reactant: CC(=O)O.O=Cc1ccco1
Product: O=C[C@@H]1C=C[C@@H](CC(=O)O)O1
Barrier: 64.6 ± 0.4 kcal/mol
Reaction energy: 0.1 ± 0.4 kcal/mol

Reactant: CNC.CP(C)C=O
Product: CN(C)C=O.CPC
Barrier: 41.6 ± 0.6 kcal/mol
Reaction energy: -16.2 ± 0.6 kcal/mol

Reactant: CNC.CP(C)C=O
Product: C=O.CN(C)P(C)C
Barrier: 70.0 ± 0.6 kcal/mol
Reaction energy: -1.0 ± 0.6 kcal/mol

Reactant: Br.O=C[N+](=O)[O-]
Product: O=CBr.O=NO
Barrier: 12.8 ± 0.4 kcal/mol
Reaction energy: -11.2 ± 0.4 kcal/mol

Reactant: Br.O=C[N+](=O)[O-]
Product: O=CN(O)OBr
Barrier: 25.7 ± 0.4 kcal/mol
Reaction energy: 18.1 ± 0.5 kcal/mol

Reactant: Br.O=C[N+](=O)[O-]
Product: O=[N+]([O-])C(O)Br
Barrier: 34.7 ± 0.4 kcal/mol
Reaction energy: -13.8 ± 0.5 kcal/mol

Reactant: C=C/C=C/OC.CC(=O)CC=O
Product: CO[C@@H]1C=CC[C@@H](CC(C)=O)O1
Barrier: 22.2 ± 0.5 kcal/mol
Reaction energy: -31.2 ± 0.5 kcal/mol

Reactant: C=C/C=C/OC.CC(=O)CC=O
Product: CO/C=C/C(C)O/C(C)=C\C=O
Barrier: 29.5 ± 0.6 kcal/mol
Reaction energy: -4.7 ± 0.5 kcal/mol

Reactant: C=C/C=C/OC.CC(=O)CC=O
Product: CO[C@@H]1C=CCO[C@@]1(C)CC=O
Barrier: 32.1 ± 0.5 kcal/mol
Reaction energy: -17.5 ± 0.5 kcal/mol

Reactant: C=C/C=C/OC.CC(=O)CC=O
Product: C=CCC(OC)OC(=C)CC=O
Barrier: 40.9 ± 0.5 kcal/mol
Reaction energy: -1.2 ± 0.5 kcal/mol

Reactant: Br.Clc1ccc(-c2ccco2)cc1
Product: Clc1ccc(C2=CC(Br)CO2)cc1
Barrier: 22.9 ± 0.9 kcal/mol
Reaction energy: -3.8 ± 0.9 kcal/mol

Reactant: Br.Clc1ccc(-c2ccco2)cc1
Product: Clc1ccc(C2(Br)CC=CO2)cc1
Barrier: 26.3 ± 0.9 kcal/mol
Reaction energy: 0.7 ± 0.9 kcal/mol

Reactant: Br.Clc1ccc(-c2ccco2)cc1
Product: ClC1=CC(Br)/C(=C2\CC=CO2)C=C1
Barrier: 26.9 ± 0.9 kcal/mol
Reaction energy: 22.6 ± 0.9 kcal/mol

Reactant: Br.Clc1ccc(-c2ccco2)cc1
Product: Clc1ccc(C2=CCC(Br)O2)cc1
Barrier: 32.1 ± 0.9 kcal/mol
Reaction energy: -4.1 ± 0.9 kcal/mol

Reactant: Br.Clc1ccc(-c2ccco2)cc1
Product: Clc1ccc([C@@H]2OC=C[C@H]2Br)cc1
Barrier: 33.2 ± 0.9 kcal/mol
Reaction energy: 1.0 ± 0.9 kcal/mol

Reactant: Br.Clc1ccc(-c2ccco2)cc1
Product: Cl[C@H]1C=C[C@@](Br)(c2ccco2)C=C1
Barrier: 38.4 ± 1.0 kcal/mol
Reaction energy: 18.4 ± 0.9 kcal/mol

Reactant: Br.Clc1ccc(-c2ccco2)cc1
Product: ClC1=CCC(Br)(c2ccco2)C=C1
Barrier: 40.4 ± 1.0 kcal/mol
Reaction energy: 16.9 ± 1.0 kcal/mol

Reactant: Br.Clc1ccc(-c2ccco2)cc1
Product: ClC1=CC=C(c2ccco2)CC1Br
Barrier: 41.0 ± 1.0 kcal/mol
Reaction energy: 9.5 ± 0.9 kcal/mol

Reactant: Br.Clc1ccc(-c2ccco2)cc1
Product: ClC1=CC/C(=C2\OC=CC2Br)C=C1
Barrier: 44.9 ± 2.2 kcal/mol
Reaction energy: 25.4 ± 0.9 kcal/mol